Computed reactions, easiest found (electronic energies, gas phase; products apart; from a machine-learned potential, ±0.5 kcal/mol)

**C=CC(C)(F)CO**

| product | reaction energy (kcal/mol) | barrier (kcal/mol) |
|---|---|---|
| C/C=C(/C)F.C=O | 18.6 | 48.5 |
| C=C=C(C)CO.F | 27.1 | 66.1 |
| C[C@@H]1OC[C@@]1(C)F | 6.2 | 70.9 |
| CC1(F)CCOC1 | -8.8 | 72.7 |